Loss of methylamine: 10 computed examples (gas phase, electronic energies; products apart; closed-shell steps only; from a machine-learned potential, ±0.6 kcal/mol)

(barrier, reaction energy; kcal/mol)
CNSC(=C=N)CO → CN.N#CC(=S)CO: 27, -7
CNC(C)O → CC=O.CN: 40, 14
CNC(N)C(=O)S → CN.N=CC(=O)S: 53, 18
CNCC(C)=C(C)C → C=C(C)C(=C)C.CN: 53, 14
CNC1NCC=C1F → CN.FC1=CCN=C1: 53, 9
CNC(CS)(CCl)OC → CN.CO/C(=C/S)CCl: 61, 20
CC[C@@H](OCN)[C@H](N)C=O → CCC(=O)C(N)C=O.CN: 63, 4
CNN1CCC(=S)C1 → CN.S=C1CC=NC1: 69, -9
C[C@@H](N)[C@](N)(O)CN → CC(N)C(N)=O.CN: 82, 2
N=CCC(N)CN → CN.N=CCC=N: 106, 23